Easiest reactions found, calculated (gas phase, no zero-point energy; reactants and products apart; closed-shell steps only)

# CCC1=NNC[SiH]1O
1. CCC1=N[NH2+]C[Si-]1O; barrier 58 ± 1 kcal/mol, ΔE = 40 ± 1 kcal/mol
2. CCC(=N)[SiH](O)C=N; barrier 58 ± 2 kcal/mol, ΔE = -3 ± 1 kcal/mol
3. CCC#N.[CH2-]/[NH+]=[SiH]/O; barrier 60 ± 1 kcal/mol, ΔE = 32 ± 1 kcal/mol
4. C/C=C1\NNC[SiH]1O; barrier 77 ± 1 kcal/mol, ΔE = 15 ± 1 kcal/mol
5. CCC1=[NH+]NC[SiH]1[O-]; barrier 83 ± 1 kcal/mol, ΔE = 32 ± 1 kcal/mol
6. CC[C@@H]1N=NC[Si@@H]1O; barrier 87 ± 1 kcal/mol, ΔE = 8 ± 1 kcal/mol
7. CCC#[N+][N-]C[SiH2]O; barrier 87 ± 1 kcal/mol, ΔE = 46 ± 1 kcal/mol
8. CC/C(N=N)=[Si](/C)O; barrier 87 ± 1 kcal/mol, ΔE = 28 ± 1 kcal/mol
9. CC/C(N=N)=[Si](\C)O; barrier 92 ± 1 kcal/mol, ΔE = 24 ± 1 kcal/mol
# C#C/C(C)=C\Cl.CC#CN(C)N
1. CC#CN(C)[NH2+]/C=[C-]\C(C)=C/Cl; barrier 32 ± 1 kcal/mol, ΔE = 29 ± 1 kcal/mol
2. C#C/C(C)=C\NN(C)C#CC.Cl; barrier 36 ± 1 kcal/mol, ΔE = -8 ± 1 kcal/mol
# CC1=C(/C(=C/Cl)[C@@H](C)O)[C@H]1C
1. C=C1/C(=C(\CCl)[C@@H](C)O)[C@H]1C; barrier 48 ± 1 kcal/mol, ΔE = 1 ± 1 kcal/mol
2. C[C@@H]1[C@H](C)[C@@]12O[C@H](C)/C2=C\Cl; barrier 70 ± 2 kcal/mol, ΔE = -6 ± 1 kcal/mol
3. CC1=C(/C=C/Cl)C1C.CC=O; barrier 91 ± 1 kcal/mol, ΔE = 16 ± 1 kcal/mol
# CC(NS)SCC[SiH3]
1. CC(S)NSCC[SiH3]; barrier 63 ± 1 kcal/mol, ΔE = -2 ± 1 kcal/mol
2. CC(=N)SCC[SiH3].S; barrier 74 ± 1 kcal/mol, ΔE = -1 ± 1 kcal/mol
# C=C=C/N=C(/N)CC
1. C=C/C=N\C(N)=C/C; barrier 31 ± 1 kcal/mol, ΔE = -8 ± 1 kcal/mol
2. C=C=CNC(=N)CC; barrier 44 ± 1 kcal/mol, ΔE = -1 ± 1 kcal/mol
# C/C(N)=C/C(C)CCl
1. C=C(C)/C=C(/C)N.Cl; barrier 55 ± 1 kcal/mol, ΔE = 15 ± 1 kcal/mol
2. C.CC(=N)/C=C\CCl; barrier 73 ± 1 kcal/mol, ΔE = 20 ± 1 kcal/mol
3. C/C=C\C(C)=N.CCl; barrier 73 ± 1 kcal/mol, ΔE = 24 ± 1 kcal/mol
4. CC(=N)CC(C)CCl; barrier 79 ± 1 kcal/mol, ΔE = -3 ± 1 kcal/mol
5. C=C([NH3+])[CH-]C(C)CCl; barrier 84 ± 1 kcal/mol, ΔE = 63 ± 1 kcal/mol